Ring closure (ring of 5), calculated reaction energy (gas phase, no zero-point energy; closed-shell steps only; from a machine-learned potential)

(reaction energy; kJ/mol)
C=CC(=O)C(=S)N=O>>O=NC1=[S+]CC=C1[O-]  25 ± 9
NCC(=C=O)C(=O)C#CCl>>O=C=C1C[NH2+]/C(=[C-]/Cl)C1=O  107 ± 3
CC1CC(NC#CBr)=CCO1>>C[C@H]1CC2=[NH+][C-]=C(Br)[C@@H]2CO1  11 ± 3
C=C=NC(=C=CC)CO>>C/C=C1\CC#[N+][C-]1CO  66 ± 9
C=CPC(=C=O)CCl>>O=C1CC=[PH]=C1CCl  75 ± 3
C=C=C=NC(=C)CN>>C=C1[C]N=C(CN)C1  76 ± 9
C=CC1=CN=C(Cl)C1>>ClC12CC=C(C=N1)C2  329 ± 9